Calculated reactions (electronic energies, gas phase; relative to separate molecules; closed-shell steps only; from a machine-learned potential)

Start: S=C=C1SC1C=S
- S=C/C=C1\SC1=S: barrier 83 ± 9 kJ/mol  ([1,3] shift of a group)
- S=C1C=CSC1=S: barrier 87 ± 9 kJ/mol  ([3,3] sigmatropic shift)
- c1sccssc#1: barrier 124 ± 2 kJ/mol  ([3,3] sigmatropic shift)
Start: C[C@H]1C[C@@H]1SC(Br)=C=O
- CC1=CC1.O=CC(=S)Br: barrier 272 ± 3 kJ/mol
- CC1C=C1.O=CC(=S)Br: barrier 278 ± 3 kJ/mol
- C=CC(C)SC(Br)=C=O: barrier 332 ± 9 kJ/mol
- CC(C=S)COC#CBr: barrier 332 ± 3 kJ/mol
Start: C/C=N/C1CS1.C/C=N\N=C\C
- C/C=N/N[C@H](C)[C@H](C)/N=C1\CS1: barrier 194 ± 4 kJ/mol  (addition)